Computed reactions and their energies (gas phase, electronic energies; reactants and products apart)

reactant: C[NH:3]C.C[O:2][C:1](=O)/C=C/C#N
product: C[N:3](C)[C:1](=O)/C=C/C#N.C[OH:2]
bonds: broken C1–O2, N3–H4; formed C1–N3, O2–H4
reaction energy: -1.2 ± 0.8 kcal/mol

reactant: COC(=O)/[CH:2]=[CH:1]/C#N.C[NH:3]C
product: COC(=O)[CH:2]([CH2:1]C#N)[N:3](C)C
bonds: broken N3–H4; formed C1–H4, C2–N3
reaction energy: -19.3 ± 0.8 kcal/mol

reactant: COC(=O)/[CH:1]=C/C#[N:2].C[NH:3]C
product: COC(=O)[CH:1](C=C=[NH:2])[N:3](C)C
bonds: broken N3–H4; formed C1–N3, N2–H4
reaction energy: 7.8 ± 0.8 kcal/mol

reactant: COC(=O)[CH:2]=[CH2:1].[O+](=[O:3])[O-:4]
product: COC(=O)[CH:2]1[CH2:1][O:3]O[O:4]1
bonds: formed C1–O3, C2–O4
reaction energy: -51.1 ± 0.4 kcal/mol

reactant: C=[CH:1]C(=O)OC.[O+](=[O:2])[O-:3]
product: C=[C:1](C(=O)OC)[O:2]O[OH:3]
bonds: broken C1–H4; formed C1–O2, H4–O3
reaction energy: -42.7 ± 0.4 kcal/mol

reactant: COC(=O)C=[CH2:1].[O+](=[O:2])[O-:3]
product: COC(=O)/C=[CH:1]\[O:2]O[OH:3]
bonds: broken C1–H4; formed C1–O2, H4–O3
reaction energy: -44.1 ± 0.4 kcal/mol

reactant: CC[C@H:1]([OH:2])[C@@:3](C)(C=[O:4])SC
product: CC[CH:1]=[O:2].CS/[C:3](C)=C/[OH:4]
bonds: broken C1–C3, O2–H5; formed O4–H5
reaction energy: 24.9 ± 0.7 kcal/mol

reactant: CC[C@@H]([C@](C)(SC)[CH:2]=[O:3])[OH:1]
product: CC[C@H]1[C@](C)(SC)[C@@H:2]([OH:3])[O:1]1
bonds: broken O1–H4; formed O1–C2, O3–H4
reaction energy: 13.4 ± 0.7 kcal/mol

reactant: CS[C@](C)(C=O)[C@H:2]([CH2:1]C)[OH:3]
product: CSC(C)(C=O)/[CH:2]=[CH:1]/C.[OH2:3]
bonds: broken C1–H4, C2–O3; formed O3–H4
reaction energy: 15.4 ± 0.7 kcal/mol

reactant: CS[C@](C)(C=O)[C@H:2]([CH2:1]C)[OH:3]
product: CSC(C)(C=O)[CH:2]=[O:3].C[CH3:1]
bonds: broken C1–C2, O3–H4; formed C1–H4
reaction energy: 19.1 ± 0.7 kcal/mol

reactant: CC[C@H:1]([OH:2])[C@@:3](C)(C=O)SC
product: CC[CH:1]=[O:2].CS[CH:3](C)C=O
bonds: broken C1–C3, O2–H4; formed C3–H4
reaction energy: 16.9 ± 0.7 kcal/mol

reactant: COC(=O)/[CH:2]=[CH:1]/C1CO1.[O+](=[O:3])[O-:4]
product: COC(=O)[C@H:2]1[C@H:1]([C@@H]2CO2)[O:4]O[O:3]1
bonds: formed C1–O4, C2–O3
reaction energy: -49.9 ± 0.5 kcal/mol

reactant: O=C(/C=C/C1CO1)O[CH3:1].[O+](=[O:2])[O-:3]
product: O=C(/C=C/C1CO1)O[CH2:1][O:2]O[OH:3]
bonds: broken C1–H4; formed C1–O2, H4–O3
reaction energy: -48.9 ± 0.5 kcal/mol

reactant: COC(=O)/C=C/[CH:1]1O[CH2:2]1.[O+](=[O:3])[O-:4]
product: COC(=O)/C=C/[CH:1]1O[CH2:2][O:4]O[O:3]1
bonds: broken C1–C2; formed C1–O3, C2–O4
reaction energy: -67.2 ± 0.5 kcal/mol

reactant: COc1c[cH:1][nH:2]c1F
product: COC1=C[CH2:1][N:2]=C1F
bonds: broken N2–H3; formed C1–H3
reaction energy: -2.8 ± 0.6 kcal/mol

reactant: COc1cc[nH:1][c:2]1F
product: COC1=CC=[N:1][CH:2]1F
bonds: broken N1–H3; formed C2–H3
reaction energy: 4.2 ± 0.6 kcal/mol

reactant: COc1cc[nH:1][c:2]1[F:3]
product: COC1=[C:2]=[N:1]C=C1.[FH:3]
bonds: broken N1–H4, C2–F3; formed F3–H4
reaction energy: 80.0 ± 2.1 kcal/mol

reactant: COC(=O)/[CH:2]=[CH:1]\C(F)(F)F.O[BH2:3]
product: COC(=O)[CH:2]([CH2:1]C(F)(F)F)[BH:3]O
bonds: broken B3–H4; formed C1–H4, C2–B3
reaction energy: -45.5 ± 0.8 kcal/mol

reactant: COC(/C=[CH:1]\C(F)(F)F)=[O:2].O[BH2:3]
product: CO/C(=C/[CH2:1]C(F)(F)F)[O:2][BH:3]O
bonds: broken B3–H4; formed C1–H4, O2–B3
reaction energy: -46.8 ± 0.8 kcal/mol

reactant: C[O:2][C:1](=O)/C=C\C(F)(F)F.O[BH2:3]
product: C[O:2][BH:3]O.O=[CH:1]/C=C\C(F)(F)F
bonds: broken C1–O2, B3–H4; formed C1–H4, O2–B3
reaction energy: -24.9 ± 0.8 kcal/mol

reactant: B[OH:3].CO[C:1](/C=C\C(F)(F)F)=[O:2]
product: B[O:3][C:1](/C=C\C(F)(F)F)(OC)[OH:2]
bonds: broken O3–H4; formed C1–O3, O2–H4
reaction energy: 7.9 ± 0.8 kcal/mol

reactant: CO/C(=C/[CH:2](C)O)C(C)=[CH2:1]
product: COC(/C=[C:2](\C)O)=C(C)[CH3:1]
bonds: broken C2–H3; formed C1–H3
reaction energy: -4.8 ± 0.4 kcal/mol

reactant: CO/C(=C/[CH:2](C)O)C(C)=[CH2:1]
product: COC(/C=[C:2](/C)O)=C(C)[CH3:1]
bonds: broken C2–H3; formed C1–H3
reaction energy: -10.2 ± 0.4 kcal/mol

reactant: C=C(C)/C(=C\[CH:1]([CH3:2])[OH:3])OC
product: C=C(C)/C(=C\[CH:1]=[O:3])OC.[CH4:2]
bonds: broken C1–C2, O3–H4; formed C2–H4
reaction energy: 6.2 ± 0.4 kcal/mol

reactant: COC(=O)/[CH:2]=[CH:1]/C=O.c1c[cH:4]o[cH:3]1
product: COC(=O)[C@@H:2]1[C@@H:1](C=O)[C@H:4]2C=C[C@@H:3]1O2
bonds: formed C1–C4, C2–C3
reaction energy: -10.4 ± 0.5 kcal/mol

reactant: COC(=O)/[CH:1]=C/C=[O:2].c1c[cH:3][cH:4]o1
product: COC(=O)[C@@H:1]1C=C[O:2][C@H:3]2C=CO[C@@H:4]12
bonds: formed C1–C4, O2–C3
reaction energy: -10.4 ± 0.5 kcal/mol

reactant: COC(=O)/[CH:1]=C/C=[O:2].c1c[cH:3][cH:4]o1
product: COC(=O)[C@H:1]1C=C[O:2][C@H:4]2OC=C[C@@H:3]12
bonds: formed C1–C3, O2–C4
reaction energy: -12.2 ± 0.5 kcal/mol

reactant: COC(/C=[CH:1]/C=O)=[O:2].c1c[cH:3][cH:4]o1
product: COC1=C[C@H:1](C=O)[C@H:4]2OC=C[C@H:3]2[O:2]1
bonds: formed C1–C4, O2–C3
reaction energy: 7.4 ± 0.5 kcal/mol

reactant: COC(/C=[CH:1]/C=O)=[O:2].c1co[cH:3]c1
product: CO/C(=C/[CH:1](C=O)[c:3]1ccco1)[OH:2]
bonds: broken C3–H4; formed C1–C3, O2–H4
reaction energy: -0.5 ± 0.5 kcal/mol

reactant: COC(/C=[CH:1]/C=O)=[O:2].c1c[cH:3]co1
product: CO/C(=C/[CH:1](C=O)[c:3]1ccoc1)[OH:2]
bonds: broken C3–H4; formed C1–C3, O2–H4
reaction energy: 1.9 ± 0.5 kcal/mol